Easiest reactions found, calculated (gas phase, electronic energies; relative to separate molecules; products apart, ions in contact; from a machine-learned potential)

# NCSC1=NCS1
→ C=NC(=S)SCN: barrier 94 ± 2 kJ/mol, ΔE 2 ± 2 kJ/mol  (ring opening)
→ C=N.S=C1NCS1: barrier 94 ± 2 kJ/mol, ΔE 63 ± 2 kJ/mol

---

# CC1=C(N)CS1.N=C(Br)C=S
→ CC1=[S+]CC1=N.N/C(Br)=C/[S-]: barrier 60 ± 9 kJ/mol, ΔE 36 ± 9 kJ/mol  (hydrogen transfer between molecules)
→ CC1=C(N)CSC(C(=N)Br)S1: barrier 81 ± 3 kJ/mol, ΔE -174 ± 3 kJ/mol
→ C[C@]1([C@@](N)(Br)C=S)SC=C1N: barrier 94 ± 3 kJ/mol, ΔE -112 ± 3 kJ/mol  (addition)

---

# CC(=S)N1SN1Cl.O=C=C1CCN1
→ C=C(SC(=O)C1CCN1)N1SN1Cl: barrier 121 ± 4 kJ/mol, ΔE -142 ± 4 kJ/mol  (addition)

---

# C=C(C)C(=O)Br.NN1C/C1=C/P
→ C[C@H](C[C@@]1(C=P)CN1N)C(=O)Br: barrier 93 ± 4 kJ/mol, ΔE -150 ± 4 kJ/mol  (addition)
→ CC1=C(Br)O[C@]2(CN2N)[C@@H](P)C1: barrier 104 ± 4 kJ/mol, ΔE -118 ± 4 kJ/mol  ([4+2] cycloaddition)
→ C=C(C)[C@H](Br)O[C@]1(C=P)CN1N: barrier 142 ± 4 kJ/mol, ΔE -32 ± 4 kJ/mol  (addition)
→ Br.C=C(C)C(=O)P/C=C1/CN1N: barrier 164 ± 4 kJ/mol, ΔE -7 ± 4 kJ/mol
→ C[C@H](C[C@H](P)C1=CN1N)C(=O)Br: barrier 172 ± 4 kJ/mol, ΔE -5 ± 4 kJ/mol  (addition)

---

# C=CC(S)C=S.N#CSC1CO1
→ C=C/C(S)=C\SC(=N)SC1CO1: barrier 128 ± 4 kJ/mol, ΔE -82 ± 4 kJ/mol  (addition)
→ N=C(C/C=C(\S)C=S)SC1CO1: barrier 146 ± 4 kJ/mol, ΔE -101 ± 4 kJ/mol  (addition)

---

# N#CC1(F)CNO1
→ C=N.N#CC(=O)F: barrier 166 ± 9 kJ/mol, ΔE -138 ± 2 kJ/mol  (retro-[2+2] cycloaddition)
→ F.N#CC1=CNO1: barrier 257 ± 2 kJ/mol, ΔE 67 ± 2 kJ/mol  (loss of hydrogen fluoride)
→ C=C(F)C#N.N=O: barrier 294 ± 9 kJ/mol, ΔE 95 ± 2 kJ/mol  (retro-[2+2] cycloaddition)
→ N#C/C(F)=C\NO: barrier 388 ± 2 kJ/mol, ΔE -25 ± 2 kJ/mol

---

# NCC(=O)C=S.NPSC1CN1
→ NCC(=O)C([S-])[NH+]1CC1SPN: barrier 28 ± 4 kJ/mol, ΔE -38 ± 4 kJ/mol  (addition)
→ NC[C@](O)(C=S)NPS[C@H]1CN1: barrier 164 ± 4 kJ/mol, ΔE -45 ± 4 kJ/mol  (addition)

---

# C=CC/C(=C\C)C(=C)C
→ C=CCCC(C)=C=CC: barrier 187 ± 2 kJ/mol, ΔE 56 ± 2 kJ/mol  ([3,3] sigmatropic shift)
→ CC1=C2C[C@H](CC1)[C@H]2C: barrier 263 ± 2 kJ/mol, ΔE 135 ± 2 kJ/mol
→ C#C.C=C(C)C(=C)CC: barrier 301 ± 2 kJ/mol, ΔE 161 ± 2 kJ/mol  (loss of acetylene)

---

# C=C(O)[C@]1(O)O[C@H]1CN
→ C=C(O)C(=O)C(O)CN: barrier 159 ± 3 kJ/mol, ΔE -90 ± 3 kJ/mol

---

# CCOC(O)(Br)C(C)(C)CC
→ Br.CCOC(=O)C(C)(C)CC: barrier 50 ± 3 kJ/mol, ΔE -23 ± 3 kJ/mol  (loss of hydrogen bromide)
→ CCC(C)(C)C(=O)Br.CCO: barrier 183 ± 3 kJ/mol, ΔE 21 ± 3 kJ/mol  (loss of ethanol)

---

# CC(S)SC#N.CCP(Cl)SN
→ CCP(Cl)SNC(=N)SC(C)S: barrier 209 ± 4 kJ/mol, ΔE -67 ± 4 kJ/mol  (addition)
→ CC(S)S.CCP(Cl)SNC#N: barrier 259 ± 4 kJ/mol, ΔE 28 ± 4 kJ/mol
→ C[C@H](S)SC(=N)[C@@H](C)P(Cl)SN: barrier 373 ± 4 kJ/mol, ΔE -62 ± 4 kJ/mol  (addition)

---

# CC(C)=C=C(O)C#C/C=C\N
→ CC(C)=C=C(O)C=C=CC=N: barrier 180 ± 3 kJ/mol, ΔE 5 ± 3 kJ/mol  ([1,5] hydrogen shift)